Calculated relative energies of isomers, kcal/mol (electronic energies, gas phase; best shapes found; from a machine-learned potential, ±0.6 kcal/mol)

CC#C/C=C(\Cl)C(C)=O < C=C(O)/C(Cl)=C/C#CC < C=C=C=CC(Cl)C(C)=O < CC#CCC1(Cl)CC1=O < CC=C=CC1(Cl)CC1=O
0.0, 10.6, 16.8, 31.5, 33.2

OCc1cc[nH+]cc1 < [OH2+]Cc1ccncc1 < OCC1=CC=[N+]=CC1
0.0, 45.3, 51.0